Calculated relative energies of isomers, kJ/mol (electronic energies, gas phase; best shapes found)

| isomer | energy |
|---|---|
| C=C1O[C@H](OC)[C@@H](O)S1 | 0 |
| COC(C=O)OC(C)=S | 10 ± 3 |
| COC1=COC(C)(S)O1 | 49 ± 3 |
| CO/C=C/OSC(C)=O | 87 ± 3 |
| C=C1OC(OC)COS1 | 99 ± 3 |

---

| isomer | energy |
|---|---|
| C=NCC/C(C=S)=C\O | 0 |
| C=NCCC(C=O)C=S | 15 ± 3 |
| C=NC[C@H]1S[C@@H](O)C1=C | 23 ± 3 |
| C=NCCC1=CSC1O | 31 ± 3 |

---

| isomer | energy |
|---|---|
| C=N/C(N)=N\C(N)=O | 0 |
| NC1=NC(=O)CN1N | 49 ± 2 |
| NC12CN1NC(=O)N2 | 129 ± 2 |
| N=C(CNN)N=C=O | 136 ± 2 |
| N=NC/C(N)=N\C=O | 154 ± 2 |
| NC12CN1NC(O)=N2 | 182 ± 2 |
| NN1CC1(N)N=C=O | 210 ± 2 |

---

| isomer | energy |
|---|---|
| C=C=C(C#CCOC)C=O | 0 |
| C#C/C(C#CCOC)=C\O | 21 ± 2 |
| C#CC1=C=C(COC)C1O | 301 ± 9 |

---

| isomer | energy |
|---|---|
| C#CC#CC(C)(C)C=C | 0 |
| C=C=C=C1C(=C)C1(C)C | 79 ± 2 |
| CC1(C)C2=C=C=CCC21 | 205 ± 2 |

---

| isomer | energy |
|---|---|
| C[C@@H]1CC[C@H](O)C1=O | 0 |
| O[C@H]1CC[C@H]2C[C@]21O | 91 ± 1 |
| O=CCC[C@H]1C[C@@H]1O | 132 ± 1 |